Isomers by computed energy, kcal/mol (gas phase, no zero-point energy; best shapes found; ±0.3 kcal/mol)

isomer,energy
COC/C=C(\C)[O-],0.0
[CH2-]/C(O)=C\COC,26.6
COC/[C-]=C(\C)O,39.9
[CH2-]OC/C=C(\C)O,59.0